Easiest reactions found, calculated (gas phase, electronic energies; relative to the pair in contact; products in contact)

Start: C#CCCCBr.[Cl-]
  C#CCCCCl.[Br-]   activation energy 52 ± 2 kJ/mol, ΔE -26 ± 2 kJ/mol  (substitution at carbon)
  C#CCC=C.Cl.[Br-]   activation energy 112 ± 2 kJ/mol, ΔE 47 ± 2 kJ/mol  (loss of bromide)
  C=C.C=C=CCl.[Br-]   activation energy 268 ± 2 kJ/mol, ΔE 100 ± 2 kJ/mol  (loss of bromide)
  ClCCBr.[CH-]=C=C   activation energy 288 ± 2 kJ/mol, ΔE 243 ± 2 kJ/mol  (substitution at carbon)

---

Start: C=C[O-].CC(Br)C=O
  C/C(Br)=C\[O-].C=CO   activation energy 22 ± 2 kJ/mol, ΔE -2 ± 2 kJ/mol  (hydrogen transfer between molecules)
  C=COC(C)C=O.[Br-]   activation energy 29 ± 3 kJ/mol, ΔE -123 ± 3 kJ/mol  (substitution at carbon)
  C=CC=O.C=CO.[Br-]   activation energy 57 ± 3 kJ/mol, ΔE -104 ± 2 kJ/mol  (loss of bromide)
  C=COC(O)[C-](C)Br   activation energy 193 ± 2 kJ/mol, ΔE 115 ± 2 kJ/mol  (addition)

---

Start: CC(=O)C(C)Br.[Cl-]
  CC(=O)C(C)Cl.[Br-]   activation energy 49 ± 2 kJ/mol, ΔE -23 ± 3 kJ/mol  (substitution at carbon)
  C=CC(C)=O.Cl.[Br-]   activation energy 110 ± 2 kJ/mol, ΔE 46 ± 2 kJ/mol  (loss of bromide)
  C/C=C(\C)OCl.[Br-]   activation energy 263 ± 9 kJ/mol, ΔE 233 ± 2 kJ/mol